Ring opening: 17 computed examples (gas phase, electronic energies; machine-learned potential)

barrier, reaction energy in kcal/mol
- C1=CNC2CC2=N1 → C=C1C=[NH+]C=C[N-]1: 9.1 ± 0.5, -25.2 ± 0.5
- C/C(N)=C1/SC1O → CC(=[NH2+])/C([S-])=C/O: 14.8 ± 0.5, -15.6 ± 0.5
- C=C1C(=O)C1(F)NC → C=C=C([O-])/C(F)=[NH+]/C: 15.3 ± 0.6, -2.7 ± 0.6
- CC1C=C(SCF)N1 → C/C=C/C(=N)SCF: 24.4 ± 0.6, -20.7 ± 0.6
- C#CC1OC=C(C)C=C1Cl → C#C/C=C(Cl)\C=C(\C)C=O: 27.4 ± 0.7, -2.1 ± 0.7
- [SiH3]NC12CCN(C1)S2 → [SiH3]/[NH+]=C1\CCN([S-])C1: 27.7 ± 0.6, +16.2 ± 0.6
- CC(=C=O)CC1=CCO1 → C=CC(=O)CC(C)=C=O: 27.8 ± 0.4, -26.6 ± 0.4
- C[C@H](CO)[C@H]1C=CN1C → C/N=C/C=C/C(C)CO: 27.8 ± 0.6, -20.2 ± 0.6
- C=N[SiH](N)C1=CCO1 → C=CC(=O)[SiH](N)N=C: 28.8 ± 0.6, -19.8 ± 0.6
- CC1C=C(SCF)N1 → C/C=C\C(=N)SCF: 29.7 ± 0.6, -18.3 ± 0.6
- CC1=C2C(O)=CN2C1 → CC1=C=C(O)C=NC1: 31.4 ± 2.1, -36.4 ± 0.6
- C[SiH](F)O[C]C1=C(Br)C1 → C=C([C]Br)[C]O[SiH](C)F: 33.0 ± 0.6, +27.8 ± 2.1
- CCOCP1CN1 → [CH2-]/[NH+]=P/COCC: 33.9 ± 0.5, +13.8 ± 0.5
- CCOCP1CN1 → [CH2-]/[NH+]=P\COCC: 34.5 ± 0.5, +12.9 ± 0.5
- CSSC1=NOC1 → C=C(N=O)SSC: 35.8 ± 0.5, +4.5 ± 0.5
- OC1=NNC2=C1CC2 → C=c1[nH]nc(O)c1=C: 38.9 ± 0.6, -11.6 ± 0.6
- C/C=C1\NC1F → C/C=[C-]\[NH+]=C\F: 47.9 ± 0.4, +34.5 ± 0.4